[R]c1ccco1 with methoxide (hydrogen transfer between molecules): calculated barriers for 13 substituents R (electronic energies, gas phase; relative to the pair in contact; products in contact; lowest routes found)

R = dimethylamino: CN(C)c1ccco1.C[O-] → CN(C)c1c[c-]co1.CO

| R | barrier (kJ/mol) | reaction energy (kJ/mol) |
|---|---|---|
| nitro | 3 ± 3 | -11 ± 3 |
| cyano | 13 ± 3 | 1 ± 3 |
| dimethylphosphino | 14 ± 3 | 8 ± 3 |
| bromo | 16 ± 2 | 8 ± 2 |
| difluoromethyl | 20 ± 3 | 13 ± 3 |
| isopropyl | 23 ± 2 | 20 ± 2 |
| cyanomethyl | 23 ± 3 | 17 ± 3 |
| acetoxy | 24 ± 2 | 19 ± 2 |
| ethyl | 27 ± 2 | 24 ± 2 |
| methyl | 30 ± 1 | 26 ± 1 |
| tert-butyl | 35 ± 2 | 32 ± 2 |
| dimethylamino | 47 ± 3 | 42 ± 3 |
| benzyl | 55 ± 2 | 51 ± 2 |